Isomers, calculated energies in eV (gas phase, no zero-point energy; best shapes found)

isomer,energy
O=CCC(F)OCO,0.00
O/C=C/C(F)OCO,0.31 ± 0.02
OCO/C=C/C(O)F,0.33 ± 0.02

---

isomer,energy
CC(C)[C@@H]1P[C@]1(C)CN,0.00
CC(C)C(=P)C(C)CN,0.23 ± 0.03
C/C(CN)=C(\P)C(C)C,0.28 ± 0.03
C=C(C)C(N)(P)C(C)C,0.38 ± 0.03
CC(C)[C@@H](P)[C@@]1(C)CN1,0.72 ± 0.03

---

isomer,energy
CCNCNC(C)(O)COC,0.00
CNCOC(C)(COC)NC,0.67 ± 0.03
CCNOC(C)(COC)NC,1.63 ± 0.03

---

isomer,energy
CCC1OCC(=O)N1C,0.00
CC1CN(C)C(=O)CO1,0.07 ± 0.03
CCCN(C)C(=O)C=O,0.43 ± 0.03
C/C=C/N(C)C(=O)CO,0.45 ± 0.03
C=CCN(C)C(=O)CO,0.70 ± 0.03
C=C(C)OC/C(O)=N/C,1.15 ± 0.03
C/N=C/C(C)OCC=O,1.58 ± 0.03
CC1C[NH+](C)C([O-])=CO1,2.09 ± 0.03

---

isomer,energy
C/C=C(\C=S)OC,0.00
CCC(=C=S)OC,0.35 ± 0.02
COC1(C=S)CC1,0.41 ± 0.02
SC1COC12CC2,0.60 ± 0.02
COSC=C1CC1,1.37 ± 0.02
C=[O+]/C(=C/[S-])CC,1.45 ± 0.09
CO[C@@]12C[C@H]1[C@H]2S,1.47 ± 0.02

---

isomer,energy
CC#C/C(B(C)C)=C(/C)N,0.00
CC=C=C(B(C)C)C(C)=N,0.22 ± 0.03
C=C(N)C(=C=CC)B(C)C,0.39 ± 0.03
C=C([NH3+])C(C#CC)=[B-](C)C,1.95 ± 0.03

---

isomer,energy
NC/N=C\O[SiH3],0.00
C=NC(N)O[SiH3],0.07 ± 0.02
C=NC([SiH3])ON,3.10 ± 0.02
CN1[SiH2]C1ON,3.21 ± 0.02

---

isomer,energy
CC(C)N1CCCC1,0.00
CCCN1CCCC1,0.07 ± 0.02
CCC[NH+]1C[CH-]CC1,3.20 ± 0.02

---

isomer,energy
C=C[C@@](N)(F)[C@@H](N)C=O,0.00
N[C@@H]1OCC=C(F)[C@H]1N,0.06 ± 0.03
N[C@@H]1OCC[C@@]2(F)N[C@@H]12,0.39 ± 0.03
N/C=C(N)/C(F)=C\CO,0.40 ± 0.03
N=CC(N)/C(F)=C\CO,0.62 ± 0.03
N[C-]1OCC=C(F)C1[NH3+],2.99 ± 0.03

---

isomer,energy
COBC(C)C#N,0.00
[C-]#[N+]C(C)BOC,1.03 ± 0.02
COBC1N=C1C,1.57 ± 0.02
COBCC1=NC1,1.68 ± 0.02